Calculated reactions, lowest barriers found (gas phase, no zero-point energy; products apart; closed-shell steps only; ±3 kJ/mol)

# CCC(N)/C(C)=C(/C)CO

| product | barrier (kJ/mol) | reaction energy (kJ/mol) | kind |
|---|---|---|---|
| C/C(=C\N)C(C)CO.C=C | 242 | 89 | loss of ethylene |
| C/C=C\C(C)=C(\C)CO.N | 332 | 56 | loss of ammonia |
| C[C@@H]1[C@@H](N)[C@@]1(C)[C@@H](C)CO | 342 | 20 |  |
| C=C(C)C(=C)C(N)CC.O | 343 | 44 | loss of water |
| C/C(C=N)=C(\C)CO.CC | 440 | 58 | loss of ethane |